Lowest calculated barriers found (gas phase, electronic energies; reactants and products apart; ±0.5 kcal/mol)

Start: CC(=O)OCBr.S

| product | barrier (kcal/mol) | reaction energy (kcal/mol) | kind |
|---|---|---|---|
| CC(O)(S)OCBr | 41.2 | 5.3 | addition |
| CC(=O)S.OCBr | 45.4 | 6.8 |  |
| C.O=C(S)OCBr | 85.4 | 1.4 |  |

---

Start: SCN1[C@H]2CC[C@]1(Br)C2

| product | barrier (kcal/mol) | reaction energy (kcal/mol) | kind |
|---|---|---|---|
| [S-]C[NH+]1C2CCC1(Br)C2 | 32.2 | 20.8 | [1,3] hydrogen shift |
| C=C1CCC(Br)N1CS | 46.9 | -22.2 |  |